Calculated reactions (gas phase, no zero-point energy; relative to separate molecules; closed-shell steps only)

Start: Cl.O=C/C=C\c1cccs1

| product | barrier (kcal/mol) |
|---|---|
| O=CC/C=C1/SC=CC1Cl | 29.9 ± 0.7 |
| O/C=C/C(Cl)c1cccs1 | 31.4 ± 0.7 |
| O=CC(Cl)/C=C1\CC=CS1 | 36.4 ± 0.7 |
| O=CC(Cl)Cc1cccs1 | 47.3 ± 0.7 |

* * *

Start: C#[N+][O-].NC/C=C/C=O

| product | barrier (kcal/mol) |
|---|---|
| NC/C=C/C1OC=NO1 | 17.5 ± 0.6 |
| O=C/C=C/CN/C=N\O | 19.3 ± 0.6 |
| NCC(C#[N+][O-])/C=C\O | 22.9 ± 0.7 |
| NCC1C=COC=NO1 | 26.5 ± 0.6 |
| N/C=C\C=C/O.[C-]#[N+]O | 29.3 ± 0.6 |
| NCC1C=COC=[N+]1[O-] | 35.2 ± 0.6 |

* * *

Start: C#[N+][O-].COCN

| product | barrier (kcal/mol) |
|---|---|
| COCN.[C-]#[N+]O | 15.9 ± 0.5 |
| C=N.CO/C=N\O | 32.3 ± 0.5 |
| COC(N)/C=N\O | 54.0 ± 0.5 |

* * *

Start: CS(=O)(=O)CN.NO

| product | barrier (kcal/mol) |
|---|---|
| CS(=O)(=O)CN.[NH3+][O-] | 46.0 ± 0.6 |
| CS(=O)(O)(CN)NO | 54.8 ± 0.6 |

* * *

Start: C=C1OC1F.NC/C(Cl)=C/O

| product | barrier (kcal/mol) |
|---|---|
| C[C@]1([C@@](Cl)(C=O)CN)O[C@@H]1F | 30.4 ± 0.8 |
| C[C@]1([C@@](Cl)(C=O)CN)O[C@H]1F | 34.0 ± 0.8 |

* * *

Start: C=CC(=C)C.N#C/C=C\C=O

| product | barrier (kcal/mol) |
|---|---|
| CC1=CC[C@H](C=O)[C@H](C#N)C1 | 17.5 ± 0.8 |
| C=C(C)[C@H]1COC=C[C@@H]1C#N | 27.3 ± 0.8 |
| CC1=CCN=C(/C=C\C=O)C1 | 29.9 ± 0.8 |
| C=CC(=C)CC(=N)/C=C\C=O | 35.8 ± 0.8 |
| C=C=C(C)CC(C#N)CC=O | 36.2 ± 0.8 |

* * *

Start: C=P.NCCc1ccccc1

| product | barrier (kcal/mol) |
|---|---|
| NCCC1=C[C@H]2C=C[C@@H]1PC2 | 20.2 ± 0.8 |
| CPNCCc1ccccc1 | 27.0 ± 0.8 |
| C=PC1C=CC=C(CCN)C1 | 51.7 ± 0.9 |

* * *

Start: CC(C#CC(C)(F)F)C=N

| product | barrier (kcal/mol) |
|---|---|
| CC=C=CC(C)(F)F.[C-]#[NH+] | 61.9 ± 0.8 |
| C/C(C#CC(C)(F)F)=C\N | 64.0 ± 0.7 |
| C/C(C#CC(C)(F)F)=C/N | 64.0 ± 0.7 |
| CC=C=C(C=N)C(C)(F)F | 68.4 ± 2.1 |
| CC(F)(F)/C=C1/CC1C=N | 97.9 ± 0.7 |
| C=NC(C)C#CC(C)(F)F | 100.3 ± 2.2 |
| C#N.CCC#CC(C)(F)F | 102.0 ± 2.1 |

* * *

Start: CBC.NCCN

| product | barrier (kcal/mol) |
|---|---|
| CB(C)C(N)CN.[H][H] | 34.5 ± 0.5 |

* * *

Start: C=CC/C=C/C=O.O=CO

| product | barrier (kcal/mol) |
|---|---|
| C=CCC(CC=O)OC=O | 33.2 ± 0.4 |
| CC(C/C=C/C=O)OC=O | 33.9 ± 0.4 |

* * *

Start: C#[N+][O-].O=C/C=C\C(F)F

| product | barrier (kcal/mol) |
|---|---|
| O=C[C@H]1ON=C[C@H]1C(F)F | 8.0 ± 0.7 |
| FC(F)/C=C\C1OC=NO1 | 12.2 ± 0.7 |
| [C-]#[N+]OC(O)/C=C\C(F)F | 31.8 ± 0.8 |
| O=C(/C=C\C(F)F)/C=N\O | 35.4 ± 0.7 |
| [O-][N+]1=COC=CC1C(F)F | 42.3 ± 0.7 |

* * *

Start: C[Si](C)(C)/C=C\C=O.P

| product | barrier (kcal/mol) |
|---|---|
| C[Si](C)(C)/C=C\C(O)P | 42.5 ± 0.7 |
| C[Si](C)(C)C(C=O)C=[PH3] | 50.7 ± 0.6 |